Calculated relative energies of isomers, kcal/mol (gas phase, electronic energies; best shapes found; from a machine-learned potential, ±0.6 kcal/mol)

C/C(C=C=C[SiH3])=[N+](\C)[O-] < C/C(C#CC[SiH3])=[N+](\C)[O-] < CC(=C=C=C[SiH3])N(C)O
0, 5, 13

O=C(O)CPc1ccco1 < O=C1CPC2(CC=CO2)O1 < O=C(O)C/P=C1/CC=CO1 < OC1(O)CP1c1ccco1 < O=C(O)CP=C=C/C=C\O < O=C1CP[C@@H]2C=C[C@@H](O1)O2
0, 7, 15, 29, 30, 67

CC1=NC[SiH](N)/C1=C\N ≈ CC1=C(C=N)[SiH](N)CN1 < CC1=NC[Si@@H](N)[C@H]1C=N < CC1=NC[Si](N)=C1CN < C=N/C(C)=C1/[C@@H](N)[Si@H]1N
0, 0, 7, 27, 56

O=NCC(S)C(=O)C1=NC1 < O=NCC(S)C(=O)C1=CN1 < O=NCC(S)C1=C2CN2O1
0, 31, 82

CB(C)N(C)CO < CCBN(C)CO < C=[N+](CO)[BH-](C)C
0, 11, 35

N=C=C(N)CCO < C=C(N)C(=C)NO < NC1=C(NO)CC1 < CCC(=C=N)NO
0, 20, 28, 34